Lowest calculated barriers found (gas phase, no zero-point energy; reactants and products apart; closed-shell steps only; machine-learned potential)

**C=C=C(C)C.CC(=O)C1C=C1**
- C=C(C)C(=C)[C@@H]1C[C@H]1C(C)=O: activation energy 20.0 ± 0.5 kcal/mol, ΔE = -66.6 ± 0.5 kcal/mol
- C=C(C)C(=C)C(C)(O)C1C=C1: activation energy 34.5 ± 0.5 kcal/mol, ΔE = -18.2 ± 0.5 kcal/mol

---

**CN[C@@H]1CCC(=O)[C@H]1[SiH3]**
- CNC1CCC(O)=C1[SiH3]: activation energy 66.3 ± 0.6 kcal/mol, ΔE = 7.8 ± 0.6 kcal/mol
- CNC1=CC(=O)CC1.[SiH4]: activation energy 66.8 ± 0.7 kcal/mol, ΔE = 13.5 ± 0.6 kcal/mol
- CN[C@@H]1CC=C(O)[C@H]1[SiH3]: activation energy 75.7 ± 0.7 kcal/mol, ΔE = 13.6 ± 0.6 kcal/mol
- CCC(NC)C([SiH3])=C=O: activation energy 84.5 ± 0.6 kcal/mol, ΔE = 13.2 ± 0.6 kcal/mol
- CCC(=O)C([SiH3])/C=N/C: activation energy 99.3 ± 0.6 kcal/mol, ΔE = 8.3 ± 0.6 kcal/mol

---

**C=C(C)[SiH](CC)OC**
- CC[Si@@]1(OC)C[C@H]1C: activation energy 78.6 ± 2.1 kcal/mol, ΔE = 14.0 ± 0.6 kcal/mol
- C=C(C)[SiH2]CC.C=O: activation energy 80.4 ± 0.6 kcal/mol, ΔE = 50.2 ± 0.6 kcal/mol
- C.C=C(C)[Si](=O)CC: activation energy 88.8 ± 0.6 kcal/mol, ΔE = 13.6 ± 0.6 kcal/mol
- CC[Si@@H]1OCC[C@H]1C: activation energy 99.6 ± 0.6 kcal/mol, ΔE = -14.7 ± 0.6 kcal/mol
- C=C(C)[Si](C)(O)CC: activation energy 110.5 ± 2.1 kcal/mol, ΔE = -24.2 ± 0.6 kcal/mol

---

**CC(C)=CN=S.O=C(F)ON1ON1F**
- CC(C)=C=NSC(O)(F)ON1ON1F: activation energy 32.0 ± 2.2 kcal/mol, ΔE = -5.8 ± 2.2 kcal/mol
- CC1(C)C2N=S2OC1(F)ON1ON1F: activation energy 39.3 ± 2.2 kcal/mol, ΔE = 5.2 ± 2.2 kcal/mol

---

**C=C[C@@H](C)[C@@H](C)BC**
- CB1CC[C@@H](C)[C@H]1C: activation energy 21.0 ± 0.6 kcal/mol, ΔE = -26.5 ± 0.6 kcal/mol
- CB1[C@@H](C)[C@@H](C)[C@H]1C: activation energy 21.7 ± 0.6 kcal/mol, ΔE = -5.4 ± 0.6 kcal/mol
- BC.C=C/C(C)=C\C: activation energy 23.5 ± 0.6 kcal/mol, ΔE = 26.8 ± 0.6 kcal/mol
- BC.C=CC(C)C=C: activation energy 28.6 ± 0.6 kcal/mol, ΔE = 33.7 ± 0.6 kcal/mol
- C[C@H]1[C@@H](C)BC[C@@H]1C: activation energy 39.3 ± 0.6 kcal/mol, ΔE = -15.0 ± 0.6 kcal/mol
- C/B=C/C.C/C=C\C: activation energy 68.9 ± 0.6 kcal/mol, ΔE = 34.9 ± 0.6 kcal/mol
- C=CC(CC)CBC: activation energy 75.5 ± 0.6 kcal/mol, ΔE = -1.0 ± 0.6 kcal/mol

---

**C=C1CC=C(F)C1(O)F**
- C=C1CC=C(F)C1=O.F: activation energy 35.8 ± 0.6 kcal/mol, ΔE = 1.3 ± 0.6 kcal/mol
- C=C1C=CC(F)=C1O.F: activation energy 53.2 ± 0.6 kcal/mol, ΔE = 12.7 ± 0.6 kcal/mol
- C[C@@]12CC=C(F)[C@]1(F)O2: activation energy 66.2 ± 0.7 kcal/mol, ΔE = 14.0 ± 0.6 kcal/mol
- C=C1CC[C@@]2(F)O[C@@]12F: activation energy 75.3 ± 0.6 kcal/mol, ΔE = 10.7 ± 0.6 kcal/mol
- C=C(C/C=C/F)C(=O)F: activation energy 85.6 ± 0.6 kcal/mol, ΔE = -4.6 ± 0.6 kcal/mol

---

**CN[C@@H](C)[C@H]([SiH3])/C=N/C=S**
- CNC(C)/C=C/N([SiH3])C=S: activation energy 27.3 ± 0.7 kcal/mol, ΔE = -19.9 ± 0.8 kcal/mol
- CN[C@@]1(C)[C@H]([SiH3])[C@@H]1/N=C\S: activation energy 38.2 ± 0.7 kcal/mol, ΔE = 6.9 ± 0.7 kcal/mol
- CNC(C)/C([SiH3])=C\NC=S: activation energy 42.0 ± 0.7 kcal/mol, ΔE = -15.5 ± 0.7 kcal/mol
- CNC(C)/C([SiH3])=C/NC=S: activation energy 59.1 ± 0.7 kcal/mol, ΔE = -11.0 ± 0.7 kcal/mol

---

**NO/C(N=S)=C1/CC1O**
- NO/C(=N/S)C1=CC1O: activation energy 19.7 ± 2.1 kcal/mol, ΔE = -10.0 ± 2.1 kcal/mol
- NOC1=NSC/C1=C\O: activation energy 22.2 ± 2.1 kcal/mol, ΔE = -63.7 ± 2.1 kcal/mol

---

**CO/C(=C(\C)O)P1CCS1**
- CO/C(=P/CCS)C(C)=O: activation energy 24.1 ± 0.7 kcal/mol, ΔE = 6.5 ± 0.7 kcal/mol
- CCS/P=C(\OC)C(C)=O: activation energy 50.2 ± 0.7 kcal/mol, ΔE = -5.5 ± 0.8 kcal/mol
- CCS/P=C(/OC)C(C)=O: activation energy 52.5 ± 0.7 kcal/mol, ΔE = -6.2 ± 0.7 kcal/mol

---

**C=C=C(CN=C)SC**
- C=NCCC#CSC: activation energy 33.7 ± 0.6 kcal/mol, ΔE = -0.7 ± 0.6 kcal/mol
- C#N.C=CC(=C)SC: activation energy 43.0 ± 0.6 kcal/mol, ΔE = -13.6 ± 0.6 kcal/mol
- C=NCC#CC.C=S: activation energy 44.6 ± 0.6 kcal/mol, ΔE = 25.0 ± 0.6 kcal/mol
- C=C/C(=C/N=C)SC: activation energy 60.5 ± 0.6 kcal/mol, ΔE = -17.1 ± 0.6 kcal/mol
- C=C1CN=CC1SC: activation energy 67.6 ± 0.6 kcal/mol, ΔE = -34.3 ± 0.6 kcal/mol
- C=NC1C(C)=C1SC: activation energy 74.8 ± 2.1 kcal/mol, ΔE = 8.0 ± 0.6 kcal/mol

---

**CP1C=CCC1CCl**
- C.ClCC1C=CC=P1: activation energy 65.7 ± 0.6 kcal/mol, ΔE = 17.3 ± 0.6 kcal/mol
- C/P=C/CC/C=C/Cl: activation energy 71.5 ± 2.1 kcal/mol, ΔE = 25.3 ± 0.6 kcal/mol

---

**CC=C=C=C(Cl)SCO**
- C=O.CC=C=CC(=S)Cl: activation energy 33.6 ± 0.6 kcal/mol, ΔE = 4.4 ± 0.6 kcal/mol
- C/C=C/C#CCl.OC=S: activation energy 39.7 ± 0.6 kcal/mol, ΔE = 7.0 ± 0.6 kcal/mol
- C=O.CC=C=C=C(S)Cl: activation energy 55.1 ± 0.7 kcal/mol, ΔE = 21.3 ± 0.6 kcal/mol